Computed reactions and barriers (gas phase, no zero-point energy; reactants and products apart; machine-learned potential, ±3 kJ/mol)

CN1N[SiH:3]1C.CS/C=N\[CH:2]=[CH2:1] → CS/C=N\[CH2:2][CH2:1][Si:3]1(C)NN1C (addition): broken Si3–H4; formed C1–Si3, C2–H4; energy change -135 kJ/mol; barrier 160 kJ/mol

CN1N[SiH:3]1C.CS/[CH:2]=N\C=[CH2:1] → CS[CH2:2]/N=C/[CH2:1][Si:3]1(C)NN1C (addition): broken Si3–H4; formed C1–Si3, C2–H4; energy change -129 kJ/mol; barrier 183 kJ/mol

c1ccn(C([NH2:1])=[O:2])c1 → c1ccn(C(=[NH:1])[OH:2])c1 ([1,3] hydrogen shift): broken N1–H3; formed O2–H3; energy change 61 kJ/mol; barrier 201 kJ/mol

N[C:3](=O)[n:1]1ccc[cH:2]1 → N[C:3](=O)[CH:2]1C=CC=[N:1]1 ([1,5] shift of a group): broken N1–C3; formed C2–C3; energy change 59 kJ/mol; barrier 213 kJ/mol

O=[C:2]([n:1]1cccc1)[NH2:3] → O=[C:2]=[NH:3].c1cc[nH:1]c1 (loss of isocyanic acid): broken N1–C2, N3–H4; formed N1–H4; energy change 75 kJ/mol; barrier 257 kJ/mol

O=[C:3]([n:1]1cc[cH:2]c1)[NH2:4] → C1=C[CH2:2]C=[N:1]1.O=[C:3]=[NH:4] (loss of isocyanic acid): broken N1–C3, N4–H5; formed C2–H5; energy change 144 kJ/mol; barrier 289 kJ/mol

C[C:1](Cc1ccc(N)cc1)([OH:2])[OH:3] → C[C:1](Cc1ccc(N)cc1)=[O:3].[OH2:2] (loss of water): broken C1–O2, O3–H4; formed O2–H4; energy change 41 kJ/mol; barrier 188 kJ/mol

C[C:1](O)([OH:2])[CH2:3]c1ccc(N)cc1 → C[C:1](O)=[O:2].Nc1ccc([CH3:3])cc1 (loss of acetic acid): broken C1–C3, O2–H4; formed C3–H4; energy change 2 kJ/mol; barrier 331 kJ/mol